[1,3] hydrogen shift: 10 computed examples (gas phase, electronic energies; closed-shell steps only)

barrier, reaction energy in kcal/mol
[BH3-]/[NH+]=C/Cl>>BNCCl  25.2 ± 0.3  -33.6 ± 0.3
C/C(O)=N\C(C)(C)CO>>CC(=O)NC(C)(C)CO  33.4 ± 0.6  -15.8 ± 0.6
CC1(O)CCN=C(O)C1=S>>CC1(O)CCNC(=O)C1=S  35.7 ± 0.7  -8.2 ± 0.7
CO/C(C=N)=C(O)/N=C/O>>CO/C(C=N)=C(\O)NC=O  36.7 ± 0.7  -7.2 ± 0.7
CS[C@@H]1PC(=S)C(=O)[C@]1(C)Cl>>C[SH+]C1P=C([S-])C(=O)C1(C)Cl  38.6 ± 0.8  30.8 ± 0.8
N=NCC(C#CCO)/N=C/N>>N=CNC(C#CCO)CN=N  48.0 ± 0.8  -1.4 ± 0.8
C=C(O)/N=C/C(C)(Cl)CCS>>CC(=O)/N=C/C(C)(Cl)CCS  57.9 ± 0.8  -13.8 ± 0.8
CC=C=CNC=N>>C/C=C\C=N\C=N  59.6 ± 0.5  -13.4 ± 0.5
C[C@@H]1[C@H](CO)N1N>>CC1[C-](CO)N1[NH3+]  67.8 ± 0.5  65.3 ± 0.5
CC(=O)CC(F)N(C)C>>C/C(O)=C/C(F)N(C)C  70.8 ± 0.6  4.6 ± 0.6